Loss of water, calculated (electronic energies, gas phase; products apart; closed-shell steps only; ±0.5 kcal/mol)

(barrier, reaction energy; kcal/mol)
C=CC(N)(O)C[Si](C)(C)C | C=CC(=N)C[Si](C)(C)C.O | 53 | 6
NC(O)CCO | C=CC(N)O.O | 72 | 16
NCC(N)(O)CS | N=C(CN)CS.O | 57 | 15
CC(N)(O)CF | CC(=N)CF.O | 59 | 14
NC(O)CCF | N=CCCF.O | 57 | 14
NC(=O)C(N)(O)CCO | NC(=O)/C(N)=C/CO.O | 70 | 15